[1,3] shift of a group: 10 computed examples (gas phase, electronic energies; closed-shell steps only; machine-learned potential)

barrier in kcal/mol
- CP(C)C/[O+]=C(\O)C[Si](C)(C)C → C=C(O)[O+](CP(C)C)[Si](C)(C)C: 39 ± 1
- CC1=C(Cl)C(F)N1 → CC1(F)NC=C1Cl: 63 ± 1
- O=CC1=C[C@@H]2C[C@]12O → O=C[C@@]12C=C[C@]1(O)C2: 27 ± 1
- O=C1CCC(=O)C1(Cl)Br → O=C1CC/C(=C(/Cl)Br)O1: 61 ± 1
- CNC(=C=O)C(N)N → CN/C(=C\N)C(N)=O: 19 ± 1
- C[C@@H]1C(F)=C=N[C@@H]2N[C@@H]21 → C[C@@H]1C(F)=C2N=CN[C@@H]21: 36 ± 1
- CS(=O)(=O)C1CCCC1 → CS1(=O)=CCCCCO1: 89 ± 1
- C=CN(C)N=C → C=CC/N=N/C: 64 ± 2
- COC1=NC(C)=C=C1 → CC#CC1N=C1OC: 38 ± 2
- C=C(CC)/N=C(\Br)OC → C=C(CC)N(C)C(=O)Br: 55 ± 1